Calculated reaction path (gas phase, no zero-point energy; machine-learned potential, ±2 kJ/mol)

F[B-](F)(F)/[NH+]=C\Br → F.FB(F)/N=C\Br (loss of hydrogen fluoride)

Reactant (Å):
C 1.30 -0.50 -0.18
N 0.44 0.34 0.22
Br 0.85 -2.01 -1.15
H 2.36 -0.39 0.02
H 0.81 1.12 0.74
B -1.24 0.35 0.01
F -1.58 1.50 0.66
F -1.43 0.39 -1.33
F -1.67 -0.79 0.61

Transition state (Å), 161 kJ/mol above it:
C 1.35 -0.57 -0.22
N 0.43 0.19 0.13
Br 1.08 -2.16 -1.21
H 2.40 -0.40 0.02
H 0.03 1.30 0.75
B -1.10 0.20 -0.06
F -1.04 1.62 0.81
F -1.54 0.50 -1.28
F -1.79 -0.68 0.67

Product (Å), at 97 kJ/mol:
C 1.05 -0.41 -0.15
N -0.08 0.09 0.00
Br 1.40 -2.03 -1.09
H 1.96 0.04 0.24
H 0.18 1.62 0.97
B -1.35 -0.42 -0.47
F 0.57 2.33 1.44
F -1.82 -0.03 -1.63
F -2.08 -1.19 0.29

Bond lengths, start to saddle to product (Å; atoms in order): N2–H5 1.01, 1.34, 1.84; B6–F7 1.36, 1.67, 3.86; H5–F7 2.43, 1.11, 0.93


CC(C)(C)C(C)(F)Cl → C=C(F)C(C)(C)C.Cl (loss of hydrogen chloride)

Reactant (Å):
C 0.43 -1.71 0.70
C 0.26 -0.24 0.28
C -0.13 0.57 1.52
C 1.57 0.29 -0.28
C -0.87 -0.12 -0.76
C -1.16 1.26 -1.28
F -2.03 -0.61 -0.19
Cl -0.54 -1.18 -2.18
H -0.51 -2.13 1.04
H 1.15 -1.75 1.52
H 0.81 -2.31 -0.12
H 0.64 0.44 2.28
H -1.08 0.23 1.94
H -0.21 1.63 1.30
H 1.85 -0.22 -1.19
H 2.36 0.13 0.46
H 1.52 1.36 -0.47
H -1.45 1.91 -0.46
H -1.98 1.20 -1.99
H -0.29 1.68 -1.78

Transition state (Å), 209 kJ/mol above it:
C 0.34 -1.67 0.62
C 0.16 -0.17 0.43
C -0.38 0.47 1.74
C 1.48 0.49 0.04
C -0.91 0.13 -0.54
C -1.00 1.21 -1.45
F -1.94 -0.65 -0.49
Cl 0.27 -1.12 -2.79
H -0.59 -2.15 0.93
H 1.08 -1.84 1.40
H 0.68 -2.12 -0.31
H 0.37 0.30 2.51
H -1.31 0.01 2.05
H -0.52 1.54 1.63
H 1.80 0.12 -0.94
H 2.23 0.23 0.79
H 1.41 1.57 0.01
H -0.33 2.04 -1.24
H -2.00 1.46 -1.76
H -0.49 0.57 -2.31

Product (Å), at 70 kJ/mol:
C 0.31 -1.53 0.54
C 0.06 -0.01 0.56
C -0.40 0.41 1.96
C 1.35 0.72 0.20
C -1.03 0.31 -0.42
C -1.02 1.15 -1.45
F -2.17 -0.36 -0.15
Cl 0.68 -1.27 -3.44
H -0.59 -2.08 0.81
H 1.09 -1.77 1.27
H 0.64 -1.86 -0.44
H 0.36 0.14 2.69
H -1.33 -0.08 2.23
H -0.55 1.49 2.00
H 1.72 0.42 -0.78
H 2.12 0.48 0.93
H 1.21 1.80 0.21
H -0.14 1.72 -1.69
H -1.92 1.29 -2.04
H -0.05 -0.55 -2.66

Changing bonds at start, saddle and product (Å; atoms numbered as listed): C5–Cl8 1.80, 2.83, 3.81; C6–H20 1.09, 1.19, 2.30; Cl8–H20 2.90, 1.91, 1.28


CNN(C)C=C(C)C → C/N=C/C(C)C.C=N

Reactant (Å):
C 1.13 -1.39 -1.30
N 1.71 -0.29 -0.53
N 0.87 0.87 -0.42
C 1.15 1.77 -1.52
C -0.51 0.64 -0.22
C -1.02 0.06 0.88
C -0.15 -0.37 2.02
C -2.49 -0.22 0.99
H 1.87 -2.18 -1.34
H 0.93 -1.05 -2.31
H 0.20 -1.78 -0.88
H 1.90 -0.60 0.41
H 0.88 1.34 -2.50
H 0.58 2.68 -1.39
H 2.21 2.00 -1.52
H -1.18 0.96 -1.01
H 0.14 -1.42 1.94
H 0.75 0.24 2.06
H -0.69 -0.25 2.97
H -2.68 -1.30 1.07
H -3.03 0.15 0.13
H -2.89 0.24 1.90

Transition state (Å), 148 kJ/mol above it:
C 1.07 -1.38 -1.03
N 1.78 -0.21 -1.16
N 0.72 1.31 -0.06
C 1.03 2.44 -0.92
C -0.52 0.86 -0.14
C -0.89 -0.29 0.56
C -0.15 -0.72 1.80
C -2.28 -0.84 0.40
H 1.49 -2.16 -0.40
H 0.68 -1.74 -1.98
H 0.04 -1.10 -0.44
H 2.42 -0.13 -0.37
H 0.38 2.49 -1.80
H 0.91 3.35 -0.34
H 2.06 2.36 -1.25
H -1.19 1.23 -0.91
H -0.15 -1.80 1.90
H 0.88 -0.35 1.77
H -0.64 -0.30 2.68
H -2.28 -1.93 0.37
H -2.76 -0.46 -0.50
H -2.90 -0.55 1.26

Product (Å), at -58 kJ/mol:
C 3.51 -1.02 -0.29
N 3.00 0.01 -0.83
N 0.11 1.10 -0.41
C 0.40 2.37 -1.03
C -1.06 0.63 -0.54
C -1.50 -0.67 0.06
C -0.37 -1.42 0.75
C -2.66 -0.39 1.03
H 3.03 -1.59 0.50
H 4.49 -1.36 -0.62
H -1.90 -1.28 -0.75
H 2.08 0.21 -0.43
H -0.44 2.77 -1.60
H 0.67 3.09 -0.25
H 1.27 2.26 -1.68
H -1.83 1.18 -1.10
H -0.75 -2.35 1.17
H 0.43 -1.65 0.05
H 0.05 -0.82 1.55
H -3.07 -1.33 1.41
H -3.46 0.16 0.55
H -2.30 0.19 1.88

Bond lengths, start to saddle to product (Å; atoms in order): C1–H11 1.09, 1.22, 5.44; N2–N3 1.43, 2.15, 3.12; C6–H11 2.82, 1.59, 1.10